Calculated reaction path (electronic energies, gas phase; from a machine-learned potential, ±0.5 kcal/mol)

NC1C=C(Br)CC1 → BrC1=CCC=C1.N (loss of ammonia)

Start (Å)
N 0.256 -1.752 -0.673
C 0.088 -0.862 0.485
C 1.209 0.147 0.502
C 0.784 1.304 0.001
Br 1.855 2.817 -0.294
C -0.663 1.299 -0.390
C -1.160 0.017 0.297
H 1.177 -2.171 -0.664
H -0.410 -2.514 -0.618
H 0.038 -1.415 1.429
H 2.221 -0.076 0.803
H -0.750 1.252 -1.477
H -1.186 2.192 -0.053
H -1.928 -0.501 -0.275
H -1.569 0.269 1.275

Saddle point (Å), 55.0 kcal/mol above the start
N 0.136 -1.250 -0.887
C 0.055 -0.818 0.601
C 1.165 0.168 0.770
C 0.714 1.284 0.114
Br 1.809 2.762 -0.281
C -0.625 1.169 -0.354
C -1.183 0.076 0.556
H 1.059 -1.562 -1.148
H -0.573 -1.909 -1.180
H 0.026 -1.698 1.235
H 2.179 -0.062 1.051
H -0.140 -0.184 -1.242
H -1.204 2.039 -0.622
H -2.063 -0.442 0.166
H -1.393 0.434 1.569

Product (Å), 8.0 kcal/mol from the start
N -0.167 -1.499 -1.852
C 0.212 -0.449 1.454
C 1.203 0.354 1.026
C 0.602 1.417 0.219
Br 1.619 2.765 -0.597
C -0.732 1.273 0.154
C -1.105 0.053 0.941
H 0.541 -1.910 -1.260
H -0.069 -1.922 -2.765
H 0.324 -1.327 2.071
H 2.260 0.266 1.220
H 0.080 -0.522 -1.951
H -1.425 1.909 -0.369
H -1.588 -0.691 0.302
H -1.795 0.290 1.756

Bond lengths, start to saddle to product (Å; atoms in order): N1–C2 1.47, 1.55, 3.49; C6–H12 1.09, 1.69, 2.88; N1–H12 3.27, 1.16, 1.01


BCN(O)C(=C)S → CC1=[N+](O)C[BH2-]S1

Start (Å)
B 1.117 -0.827 -1.453
C -0.413 -0.614 -1.235
N -0.807 0.442 -0.284
O -0.148 1.626 -0.740
C -0.452 0.192 1.065
C 0.416 0.901 1.788
S -1.450 -1.126 1.710
H 1.464 -1.564 -2.322
H 1.926 -0.309 -0.757
H -0.924 -0.410 -2.179
H -0.837 -1.559 -0.879
H -0.864 2.268 -0.763
H 0.530 0.711 2.844
H 0.993 1.683 1.324
H -0.604 -1.446 2.694

Saddle point (Å), 41.4 kcal/mol above the start
B 1.000 -1.037 -1.865
C -0.399 -0.650 -1.286
N -0.370 0.338 -0.220
O 0.294 1.504 -0.623
C -0.461 0.110 1.085
C 0.092 0.899 2.120
S -1.127 -1.363 1.726
H 1.028 -1.757 -2.812
H 2.004 -0.665 -1.354
H -1.089 -0.315 -2.062
H -0.844 -1.559 -0.869
H -0.353 2.206 -0.493
H -0.590 1.142 2.924
H 0.834 1.654 1.887
H -0.069 -0.539 2.654

Product (Å), -43.8 kcal/mol from the start
B 0.150 -1.762 -1.121
C -0.528 -0.293 -1.364
N -0.133 0.531 -0.227
O -0.333 1.905 -0.256
C 0.280 -0.018 0.888
C 0.543 0.824 2.089
S 0.486 -1.687 0.848
H -0.580 -2.685 -1.342
H 1.243 -1.859 -1.615
H -0.169 0.195 -2.268
H -1.624 -0.307 -1.382
H -1.239 2.007 -0.573
H -0.288 1.501 2.268
H 1.433 1.430 1.917
H 0.706 0.188 2.952

Changing bonds at start, saddle and product (Å; atoms numbered as listed): S7–H15 1.34, 1.63, 2.83; B1–S7 4.08, 4.19, 2.00; C6–H15 2.71, 1.54, 1.08


O=C(Cl)OCF → FCCl.O=C=O (loss of carbon dioxide)

Start (Å)
O -0.713 -0.257 2.423
C -0.254 0.074 1.388
Cl 1.032 1.268 1.283
O -0.688 -0.416 0.217
C -0.070 -0.098 -1.001
F 1.072 -0.825 -1.135
H 0.179 0.955 -1.058
H -0.776 -0.407 -1.765

Saddle point (Å), 56.6 kcal/mol above the start
O -0.820 -0.438 2.669
C -0.742 -0.622 1.537
Cl 0.801 1.792 0.997
O -0.729 -0.914 0.400
C 0.276 0.178 -1.315
F 1.091 -0.751 -1.575
H 0.614 1.040 -0.617
H -0.709 0.007 -1.744

Product (Å), -17.1 kcal/mol from the start
O -2.008 -2.110 4.157
C -2.040 -2.389 3.031
Cl 1.015 1.733 -0.136
O -2.074 -2.668 1.907
C 1.159 1.522 -1.882
F 1.930 0.437 -2.156
H 1.635 2.407 -2.287
H 0.165 1.361 -2.283

Changing bonds at start, saddle and product (Å; atoms numbered as listed): C2–Cl3 1.76, 2.92, 6.03; O4–C5 1.40, 2.27, 6.51; Cl3–C5 2.88, 2.87, 1.76